Loss of formic acid, calculated (gas phase, electronic energies; products apart; closed-shell steps only; ±0.6 kcal/mol)

(reaction energy, barrier; kcal/mol)
CCCC[SiH2]OCO | CCCC[SiH3].O=CO | 27.8 | 67.0
C=CN(O)C(O)O | C/C=N\O.O=CO | -11.1 | 36.5
C=CN(O)C(O)O | C=CNO.O=CO | 3.4 | 43.0
Cc1[pH]cc(OC=O)c1C | CC1=C(C)[PH]2=C=C12.O=CO | 74.4 | 66.5
O=NC(S)(Cl)OCO | O/N=C(/S)Cl.O=CO | -27.2 | 42.1